Computed reactions, easiest found (gas phase, electronic energies; products apart; closed-shell steps only; ±0.6 kcal/mol)

Reactant: CNN=C=C(C)C(O)Cl
Product: CNN=C=C(C)C=O.Cl
Barrier: 23.3 kcal/mol
Reaction energy: 5.9 kcal/mol

Reactant: CNN=C=C(C)C(O)Cl
Product: C=N.C[C@@H](C#N)[C@H](O)Cl
Barrier: 29.7 kcal/mol
Reaction energy: -26.1 kcal/mol

Reactant: CNN=C=C(C)C(O)Cl
Product: CC#CNNC.O=CCl
Barrier: 43.6 kcal/mol
Reaction energy: 27.4 kcal/mol

Reactant: CNN=C=C(C)C(O)Cl
Product: C/N=N/C=C(\C)C(O)Cl
Barrier: 48.3 kcal/mol
Reaction energy: -13.1 kcal/mol

Reactant: C[C@@H]1NOCO[C@H]1N=O
Product: CC1=[NH+]OCOC1N[O-]
Barrier: 45.4 kcal/mol
Reaction energy: 29.3 kcal/mol

Reactant: C[C@@H]1NOCO[C@H]1N=O
Product: CC1NOCO/C1=N/O
Barrier: 68.8 kcal/mol
Reaction energy: -17.6 kcal/mol